Isomers, calculated energies in eV (electronic energies, gas phase; best shapes found; machine-learned potential, ±0.02 eV)

isomer,energy
[NH+]#CCC(C=O)[N+](=O)[O-],0.00
N#CC/C(=C/O)[N+](=O)O,0.01
N#CCC(C=[OH+])[N+](=O)[O-],0.75
O=[N+]1O[C@H]2C=N[C@@H](O)[C@H]21,0.75

isomer,energy
C[C@H]1CCC[C@H](C)N1,0.00
C[C@H]1C[C@H](C)[C@@H](C)N1,0.08
C=CC(C)NC(C)C,0.89

isomer,energy
C=C/C=C(/F)OC,0.00
COC1(F)C=CC1,0.31
COC1=CCC1F,0.40
CO[C@]1(F)[C@H]2C[C@H]21,1.10

isomer,energy
O=C(F)CC(=O)CCl,0.00
O=C(Cl)CC(=O)CF,0.40
O=C1COC(F)(Cl)C1,0.44
OC1=CC(F)(Cl)OC1,0.80
C=C(Cl)OCC(=O)F,1.02
OC1=COC(F)(Cl)C1,1.04

isomer,energy
COC(N)(S)CC(C)=S,0.00
C=C(S)CC(N)(S)OC,0.19
COC([NH3+])([S-])CC(C)=S,0.59

isomer,energy
C=C(C)NC(=O)SC(=O)CC,0.00
C=C(C)NC(=O)S/C(O)=C\C,0.69
C/C=C(/O)SC(=O)N=C(C)C,0.70